Computed activation energies (gas phase, electronic energies; machine-learned potential)

**C[C@@](Br)(C=O)[C@]1(C)CO1**
1. Br.C=C(C=O)C1(C)CO1; Ea = 220 ± 3 kJ/mol  (loss of hydrogen bromide)
2. C=C(CO)C(C)(Br)C=O; Ea = 258 ± 3 kJ/mol
3. C[C@@H](C=O)[C@](C)(Br)C=O; Ea = 268 ± 9 kJ/mol
4. Br.CC(=C=O)C1(C)CO1; Ea = 277 ± 9 kJ/mol  (loss of hydrogen bromide)